Calculated reactions, lowest barriers found (gas phase, electronic energies; products apart)

CNOC#CC(N)C1(C)CC1
1. C=N.CC1(C(N)C=C=O)CC1; ΔE -214 ± 3 kJ/mol   barrier 74 ± 3 kJ/mol
2. C#CONC.CC1(C=N)CC1; ΔE 78 ± 3 kJ/mol   barrier 301 ± 3 kJ/mol
3. C=C(CC)C(N)C#CONC; ΔE -19 ± 3 kJ/mol   barrier 340 ± 9 kJ/mol